[R]c1ccco1 with hydrogen sulfide (addition): calculated barriers for 10 substituents R (electronic energies, gas phase; relative to separate molecules; lowest routes found; ±0.6 kcal/mol)

R = propargyl: C#CCc1ccco1.S → C#CCC1(S)C=CCO1

| R | barrier relative to R = H (kcal/mol) | reaction energy (kcal/mol) |
|---|---|---|
| isopropyl | -3.7 | 0.4 |
| trimethylsilyl | -2.7 | 2.3 |
| dimethylphosphino | -1.7 | 1.0 |
| vinyl | -1.0 | 3.7 |
| silyl | -0.9 | 2.9 |
| cyanomethyl | -0.6 | -0.9 |
| propargyl | -0.5 | -1.0 |
| H | 0.0 | -0.7 |
| difluoromethyl | 0.3 | -2.7 |
| dihydroxyboryl | 3.9 | 4.6 |
(R = H: 39.2 kcal/mol)